Calculated relative energies of isomers, kcal/mol (electronic energies, gas phase; best shapes found; ±0.6 kcal/mol)

isomer,energy
C/C(C(=O)Br)=C(F)/C=P\O,0.0
Cc1c(Br)oc(PO)c1F,10.1
CC1=C(Br)O/C(=P\O)C1F,16.3
CC1=C(Br)O/C(=[PH+]/[O-])C1F,35.4

isomer,energy
COC(O)CC=C=S,0.0
COC(O)C=C=CS,14.1
COC(O)CC1=CS1,26.6

isomer,energy
CBC1=CCC(C)C1=O,0.0
CBC1=C(O)C(C)C=C1,6.6
CBC1=CCC(C)=C1O,9.8
CB/C=C/CC(C)=C=O,29.6

isomer,energy
N#CC(=N)S,0.0
N#CC1NS1,19.6
N#C[CH-][S+]=N,25.2

isomer,energy
CCC[C@H](C)[C@@H](C)CC(C)=O,0.0
CCC[C@H](C)[C@H]1CO[C@@H](C)C1,5.3
C=C(C[C@H](C)O)[C@@H](C)CCC,14.3

isomer,energy
C=CO[SiH2]C(=C)SC=C,0.0
C=CSC1=[SiH]OCCC1,2.4
C=CO[SiH2]C1=[S+][CH-]CC1,8.4
C=CSC(=C)[SiH-]/[O+]=C\C,45.9